Calculated reactions (gas phase, no zero-point energy; from a machine-learned potential, ±0.018 eV)

**O=C1C(O)C=CCC1(O)O**
- O.O=C1CC=CC(O)C1=O: barrier 1.96 eV  (loss of water)
- C=CCC(O)C(=O)C(=O)O: barrier 2.65 eV
- O.O=C1C=CC=CC1(O)O: barrier 2.92 eV  (loss of water)
- O.O=C1C(O)=CC=CC1O: barrier 3.29 eV  (loss of water)
- O=C1[C@@H]2O[C@@H]2CCC1(O)O: barrier 3.33 eV